CN(C)C=C=O with 6 partners: lowest computed barriers found (gas phase, no zero-point energy; relative to separate molecules; machine-learned potential)

- formaldehyde oxide → CN(C)/C=C1\OCOO1 (barrier -5.4 ± 0.6 kcal/mol, reaction energy -57.4 ± 0.6 kcal/mol)
- 1,3-butadiene → C=C[C@@H]1CC(=O)[C@@H]1N(C)C (barrier 9.9 ± 0.7 kcal/mol, reaction energy -28.3 ± 0.7 kcal/mol)
- formic acid → CN(C)CC(=O)OC=O (barrier 13.2 ± 0.7 kcal/mol, reaction energy -29.0 ± 0.6 kcal/mol)
- hydroxyborane → CN(C)/C=C\OBO (barrier 13.7 ± 0.6 kcal/mol, reaction energy -61.3 ± 0.6 kcal/mol)
- N,N-dimethylvinylamine → CC(OC#CN(C)C)N(C)C (barrier 29.9 ± 0.8 kcal/mol, reaction energy 8.5 ± 0.8 kcal/mol)
- trimethylphosphine → CN(C)C(C=O)CP(C)C (barrier 44.4 ± 2.1 kcal/mol, reaction energy -25.8 ± 0.7 kcal/mol)